Easiest reactions found, calculated (electronic energies, gas phase; relative to the pair in contact; products in contact; machine-learned potential)

**C=C[O-].CC(=O)CCBr**

| product | barrier (kcal/mol) | reaction energy (kcal/mol) |
|---|---|---|
| C=CC(C)=O.C=CO.[Br-] | 5.6 ± 0.7 | -26.3 ± 0.7 |
| C=C([O-])CCBr.C=CO | 11.2 ± 0.6 | 7.8 ± 0.6 |
| C=COCCC(C)=O.[Br-] | 12.2 ± 0.7 | -27.1 ± 0.7 |

**C#CCBr.C=C[O-]**

| product | barrier (kcal/mol) | reaction energy (kcal/mol) |
|---|---|---|
| C=CO.[C-]#CCBr | 3.5 ± 0.5 | 2.1 ± 0.5 |
| C#CCOC=C.[Br-] | 8.2 ± 0.5 | -29.0 ± 0.6 |
| C#CCCC=O.[Br-] | 8.7 ± 0.5 | -52.6 ± 0.6 |
| C=C=COC=C.[Br-] | 15.2 ± 0.5 | -25.6 ± 0.5 |
| [CH-]=C(CBr)OC=C | 16.6 ± 0.5 | 16.0 ± 0.5 |

**C=C[O-].C[Si](C)(C)CBr**

| product | barrier (kcal/mol) | reaction energy (kcal/mol) |
|---|---|---|
| C=COC[Si](C)(C)C.[Br-] | 6.3 ± 0.7 | -24.6 ± 0.7 |

**C=C[O-].CBr**

| product | barrier (kcal/mol) | reaction energy (kcal/mol) |
|---|---|---|
| C=COC.[Br-] | 4.8 ± 0.4 | -29.9 ± 0.4 |
| CC=O.[CH2-]Br | 28.4 ± 0.3 | 25.7 ± 0.3 |
| CCC=O.[Br-] | 36.6 ± 0.4 | -51.5 ± 0.4 |

**CC(=O)[O-].FCBr**

| product | barrier (kcal/mol) | reaction energy (kcal/mol) |
|---|---|---|
| CC(=O)OCF.[Br-] | 10.5 ± 0.6 | -24.7 ± 0.6 |
| CC(=O)OCBr.[F-] | 33.9 ± 0.5 | 11.2 ± 0.5 |

**CC(=O)[O-].COCBr**

| product | barrier (kcal/mol) | reaction energy (kcal/mol) |
|---|---|---|
| COCOC(C)=O.[Br-] | 4.4 ± 0.7 | -16.5 ± 0.6 |
| C=O.COC(C)=O.[Br-] | 58.0 ± 0.6 | -13.7 ± 0.6 |